Computed reactions and their energies (gas phase, no zero-point energy; reactants and products apart; closed-shell steps only; ±0.7 kcal/mol)

BC.C#Cc1ccc(F)cc1

| product | reaction energy (kcal/mol) | kind |
|---|---|---|
| C=C(BC)c1ccc(F)cc1 | -49 | addition |
| C#CC1=CC(BC)C(F)=CC1 | -2 | addition |
| C#CC1=CCC(F)=CC1BC | -2 | addition |
| C#C[C@@H]1C=C[C@@](F)(BC)C=C1 | 7 | addition |

BC.C#CP(C)C

| product | reaction energy (kcal/mol) | kind |
|---|---|---|
| C=C(BC)P(C)C | -47 | addition |
| CB/C=C/P(C)C | -48 | addition |
| B/C(=C\C)P(C)C | -37 |  |
| C#CP(C)CBC.[H][H] | 1 |  |
| BCP(C)C#C.C | -4 |  |
| B/C=C(/C)P(C)C | -36 |  |

BC.C#CS(C)=O

| product | reaction energy (kcal/mol) | kind |
|---|---|---|
| C=C(BC)S(C)=O | -61 | addition |

BC.C#Cc1ccc(OC)cc1

| product | reaction energy (kcal/mol) | kind |
|---|---|---|
| CB/C=C/c1ccc(OC)cc1 | -53 | addition |
| CB/C=C\c1ccc(OC)cc1 | -49 | addition |
| C#C[C@@]1(BC)C=C[C@@H](OC)C=C1 | 8 | addition |
| C#C[C@@H]1C=C[C@](BC)(OC)C=C1 | 10 | addition |
| BCC1C=C(OC)CC=C1C#C | 10 | addition |

C#CC(C)C.C=P(C)(C)C

| product | reaction energy (kcal/mol) | kind |
|---|---|---|
| CC(C)C#CP(C)(C)(C)C | -7 | addition |

C#CC(=C)C.C=P(C)(C)C

| product | reaction energy (kcal/mol) | kind |
|---|---|---|
| C=C(C)C1=CP(C)(C)(C)C1 | -29 | [2+2] cycloaddition |

C#CCCO.C=P(C)(C)C

| product | reaction energy (kcal/mol) | kind |
|---|---|---|
| CP(C)(C)(C)C#CCCO | -8 | addition |
| CP1(C)(C)C=C(CCO)C1 | -25 | [2+2] cycloaddition |
| CP1(C)(C)CC=C1CCO | -24 | [2+2] cycloaddition |
| C#CCC(O)P(C)(C)(C)C | 6 | addition |

C#CCOC.C=P(C)(C)C

| product | reaction energy (kcal/mol) | kind |
|---|---|---|
| COCC1=CP(C)(C)(C)C1 | -29 | [2+2] cycloaddition |
| CP(C)(C)(C)C1=CCOC1 | -31 |  |

C#CO.C=P(C)(C)C

| product | reaction energy (kcal/mol) | kind |
|---|---|---|
| C.C#COP(=C)(C)C | -22 |  |
| C#CCP(=C)(C)C.O | -21 |  |

C#C.O=[N+]([O-])O

| product | reaction energy (kcal/mol) | kind |
|---|---|---|
| C=CO[N+](=O)[O-] | -29 | addition |
| ON1OC=CO1 | -20 | [3+2] cycloaddition |
| C#C[N+](=O)[O-].O | -11 |  |

C#Cc1ccc(N)cc1.O=[N+]([O-])O

| product | reaction energy (kcal/mol) | kind |
|---|---|---|
| C#CC1=CC=C(N)[C@H]2ON(O)O[C@@H]12 | 21 | [3+2] cycloaddition |
| C#C[C@]12C=CC(N)=C[C@H]1ON(O)O2 | 28 | [3+2] cycloaddition |

C#Cc1ccc(C#N)cc1.O=[N+]([O-])O

| product | reaction energy (kcal/mol) | kind |
|---|---|---|
| N#Cc1ccc(C2=CON(O)O2)cc1 | -21 | [3+2] cycloaddition |
| C#CC1=CC=C(C#N)[C@H]2ON(O)O[C@@H]12 | 25 | [3+2] cycloaddition |
| C#C[C@]12C=CC(C#N)=C[C@H]1ON(O)O2 | 31 | [3+2] cycloaddition |